Calculated reaction energies (electronic energies, gas phase; reactants and products apart; closed-shell steps only)

CC(C)/C(=[N:1]/C)[NH:2][S:3][CH3:4] → CC(C)C([NH:1]C)=[NH:2].[S:3]=[CH2:4] (fragmentation): broken N2-S3, C4-H5; formed N1-H5; energy change 49 ± 3 kJ/mol

C=COC[O:1][NH:2][CH3:3] → C=COC[OH:1].[NH:2]=[CH2:3] (fragmentation): broken O1-N2, C3-H4; formed O1-H4; energy change -71 ± 2 kJ/mol

C1=CC1C([CH3:3])=[O:4].C[C:1]#[C:2]/N=C\P → C/[CH:1]=[C:2](\N=C/P)[O:4]C(C1C=C1)=[CH2:3] (addition): broken C3-H5; formed C1-H5, C2-O4; energy change -72 ± 4 kJ/mol

CC#C/N=C\[PH2:1].C[C:2](C1C=C1)=[O:3] → CC#C/N=C\[PH:1][O:3][CH:2](C)C1C=C1 (addition): broken P1-H4; formed P1-O3, H4-C2; energy change -65 ± 4 kJ/mol

C=N[C:1](OC)([OH:2])[O:3]NC → C=N[C:1](OC)=[O:2].CN[OH:3] (fragmentation): broken C1-O3, O2-H4; formed O3-H4; energy change 9 ± 3 kJ/mol

CNO[C:2](O)(N=[CH2:1])[O:3][CH3:4] → CNO/[C:2](O)=N/[CH3:1].[O:3]=[CH2:4] (loss of formaldehyde): broken C2-O3, C4-H5; formed C1-H5; energy change 48 ± 3 kJ/mol

C=N[C:1](ONC)([OH:2])[O:3]C → C=N[C:1](ONC)=[O:2].C[OH:3] (loss of methanol): broken C1-O3, O2-H4; formed O3-H4; energy change 21 ± 3 kJ/mol

C=NC(O)(OC)[O:1][NH:2][CH3:3] → C=NC(O)(OC)[OH:1].[NH:2]=[CH2:3] (fragmentation): broken O1-N2, C3-H4; formed O1-H4; energy change -74 ± 3 kJ/mol

C=N[C:1](OC)([OH:2])[O:3][NH:4]C → C=N[C:1]OC.C[N:4]=[O:3].[OH2:2] (fragmentation): broken C1-O2, C1-O3, N4-H5; formed O2-H5; energy change 308 ± 3 kJ/mol

CC(=O)/C(=C/C#[CH:1])[O:2][Cl:3] → CC(=O)C(C=C=[CH:1][Cl:3])=[O:2] ([1,5] shift of a group): broken O2-Cl3; formed C1-Cl3; energy change -207 ± 3 kJ/mol

CN(C)C[N:1](C)C[CH:2]=O → CN(C)C[NH+:1](C)C[C-:2]=O ([1,3] hydrogen shift): broken C2-H3; formed N1-H3; energy change 242 ± 3 kJ/mol

CN(C)C[N:1]([CH3:2])[CH2:3]C=[O:4] → C(=[CH2:3])[OH:4].CN(C)C[N:1]=[CH2:2] (fragmentation): broken N1-C3, C2-H5; formed O4-H5; energy change 100 ± 3 kJ/mol

CN(C)CN(C)[CH2:1]C=[O:2] → CN(C)CN(C)/[CH:1]=C/[OH:2] ([1,3] hydrogen shift): broken C1-H3; formed O2-H3; energy change 36 ± 3 kJ/mol

CN(C)C[N:1](C[CH:3]=O)[CH3:2] → CN(C)C[NH+:1]1C[CH:3]([O-])[CH2:2]1 (rearrangement): broken C2-H4; formed N1-H4, C2-C3; energy change 208 ± 3 kJ/mol

C/C(=[CH:1]\C)[C@H:2]1O[C@H:3]1[CH3:4] → C/C([CH2:1]C)=[CH:2]/O[CH:3]=[CH2:4] (rearrangement): broken C2-C3, C4-H5; formed C1-H5; energy change -7 ± 1 kJ/mol

C/C(=[CH:1]\C)[C@@H:2]1[C@H](C)[O:3]1 → CC1=[CH:2][C@H](C)[O:3][C@@H:1]1C ([1,3] shift of a group): broken C2-O3; formed C1-O3; energy change -95 ± 1 kJ/mol

C/C=C(\C)[C@H]1[O:1][C@H:2]1[CH3:3] → C/C=C(\C)C([OH:1])[CH:2]=[CH2:3] (rearrangement): broken O1-C2, C3-H4; formed O1-H4; energy change -28 ± 1 kJ/mol

C/C(=C\[CH3:1])[C@@H:2]1[C@H](C)[O:3]1 → C/C(C=[CH2:1])=[CH:2]/C(C)[OH:3] (rearrangement): broken C1-H4, C2-O3; formed O3-H4; energy change -45 ± 1 kJ/mol

C/C(=C\[CH3:1])[C@H:2]1O[C@H:3]1C → C/C(C=[CH2:1])=[CH:2]\O[CH2:3]C (rearrangement): broken C1-H4, C2-C3; formed C3-H4; energy change -19 ± 1 kJ/mol

PN[CH2:3][CH2:2][NH2:1] → PN[CH:3]=[CH2:2].[NH3:1] (loss of ammonia): broken N1-C2, C3-H4; formed N1-H4; energy change 37 ± 1 kJ/mol

N[CH2:1][CH2:2][NH:3]P → N[CH:1]=[CH2:2].P[NH2:3] (fragmentation): broken C1-H4, C2-N3; formed N3-H4; energy change 56 ± 1 kJ/mol

N[CH2:1][CH2:2]N[PH2:3] → N[CH3:1].[NH+](=[CH2:2])[PH-:3] (loss of methylamine): broken C1-C2, P3-H4; formed C1-H4; energy change 165 ± 1 kJ/mol

N[CH2:1]CN[PH2:2] → N[CH:1]1CN[PH:2]1.[H:3][H:4] (loss of hydrogen): broken C1-H3, P2-H4; formed C1-P2, H3-H4; energy change 135 ± 1 kJ/mol

PN[CH2:3][CH2:2][NH2:1] → PN[CH3:3].[NH:1]=[CH2:2] (fragmentation): broken N1-H4, C2-C3; formed C3-H4; energy change 98 ± 1 kJ/mol